Calculated relative energies of isomers, kJ/mol (gas phase, no zero-point energy; best shapes found; ±3 kJ/mol)

COCCC(F)C(=O)[O-] < CO[C@@]1([O-])OCC[C@H]1F < COCC/C(F)=C(/[O-])O < COC[CH-]C(F)C(=O)O
0, 95, 130, 154